Easiest reactions found, calculated (gas phase, electronic energies; products apart; closed-shell steps only; ±0.5 kcal/mol)

{
  "reactant": "CC(=O)O/C=C/C=C/C(C)C",
  "reactions_kcal_mol": [
    {
      "product": "C=C=O.CC(C)/C=C/CC=O",
      "barrier": 69.9,
      "reaction_energy": 33.6,
      "type": "loss of ketene"
    },
    {
      "product": "C=C(O)O/C=C/C=C/C(C)C",
      "barrier": 78.1,
      "reaction_energy": 26.5,
      "type": "[1,3] hydrogen shift"
    }
  ]
}

{
  "reactant": "CC(=O)O/C=C\\C=C\\C1CO1",
  "reactions_kcal_mol": [
    {
      "product": "CC(=O)[C@H](/C=C/C=O)[C@@H]1CO1",
      "barrier": 65.0,
      "reaction_energy": 4.7,
      "type": "[1,5] shift of a group"
    },
    {
      "product": "CC(=O)O/C=C\\C=C=CCO",
      "barrier": 75.5,
      "reaction_energy": 2.2
    },
    {
      "product": "C=C=O.O/C=C\\C=C\\C1CO1",
      "barrier": 77.1,
      "reaction_energy": 37.5,
      "type": "loss of ketene"
    }
  ]
}

{
  "reactant": "C/C=C/C=C\\C#N",
  "reactions_kcal_mol": [
    {
      "product": "C[C@H]1C=C[C@H]1C#N",
      "barrier": 45.2,
      "reaction_energy": 14.3,
      "type": "ring closure (ring of 4)"
    },
    {
      "product": "CC1C=CC=C=N1",
      "barrier": 57.8,
      "reaction_energy": 48.1,
      "type": "ring closure (ring of 6)"
    },
    {
      "product": "C[C@H]1N=C2C=C[C@@H]21",
      "barrier": 99.6,
      "reaction_energy": 73.9
    },
    {
      "product": "C/C=C/C=C=C=N",
      "barrier": 111.9,
      "reaction_energy": 39.7
    }
  ]
}